Computed reactions, easiest found (electronic energies, gas phase; reactants and products apart; closed-shell steps only)

Reactant: CSCOC1(C)CC=CC1
Product: C=O.CC1=CC=CC1.CS
Barrier: 259 ± 3 kJ/mol
Reaction energy: +123 ± 3 kJ/mol

Reactant: CSCOC1(C)CC=CC1
Product: CS[C@@H]1O[C@@]2(C)CC[C@@H]1C2
Barrier: 262 ± 9 kJ/mol
Reaction energy: -81 ± 3 kJ/mol

Reactant: CSCOC1(C)CC=CC1
Product: CC1=CC=CC1.CSCO
Barrier: 269 ± 3 kJ/mol
Reaction energy: +42 ± 3 kJ/mol

Reactant: CSCOC1(C)CC=CC1
Product: C=C1CC=CC1.CSCO
Barrier: 293 ± 3 kJ/mol
Reaction energy: +69 ± 3 kJ/mol

Reactant: CSCOC1(C)CC=CC1
Product: C=S.COC1(C)CC=CC1
Barrier: 335 ± 3 kJ/mol
Reaction energy: +114 ± 3 kJ/mol

Reactant: CSCOC1(C)CC=CC1
Product: CCSOC1(C)CC=CC1
Barrier: 392 ± 3 kJ/mol
Reaction energy: +18 ± 3 kJ/mol

Reactant: COOC(=N)C(=O)Cl
Product: C=O.NC(=O)C(=O)Cl
Barrier: 101 ± 2 kJ/mol
Reaction energy: -267 ± 2 kJ/mol

Reactant: BCOCOCCOC
Product: BCOCO.C=COC
Barrier: 313 ± 3 kJ/mol
Reaction energy: +36 ± 3 kJ/mol

Reactant: BCOCOCCOC
Product: BCOC=O.CCOC
Barrier: 401 ± 3 kJ/mol
Reaction energy: -65 ± 3 kJ/mol

Reactant: CC1(C)CC1(C)CNS
Product: C/C(=C\NS)C(C)(C)C
Barrier: 328 ± 9 kJ/mol
Reaction energy: -38 ± 3 kJ/mol

Reactant: CC1C=C(Cl)O1.S=C1CSCO1
Product: C[C@@H]1O[C@@H](Cl)[C@@H]1SC1=CSCO1
Barrier: 139 ± 4 kJ/mol
Reaction energy: -82 ± 4 kJ/mol

Reactant: CC1C=C(Cl)O1.S=C1CSCO1
Product: CC1=C[C@@](Cl)(S[C@@H]2CSCO2)O1
Barrier: 160 ± 4 kJ/mol
Reaction energy: -51 ± 4 kJ/mol

Reactant: CC1C=C(Cl)O1.S=C1CSCO1
Product: C[C@@H]1C=C(Cl)S[C@@]2(CSCO2)O1
Barrier: 192 ± 4 kJ/mol
Reaction energy: -162 ± 4 kJ/mol

Reactant: C[C@@H](CN)[C@@](C)(N)CS
Product: C=S.C[C@@H](N)[C@@H](C)CN
Barrier: 309 ± 3 kJ/mol
Reaction energy: +115 ± 3 kJ/mol

Reactant: C[C@@H](CN)[C@@](C)(N)CS
Product: C.CC(CN)C(=N)CS
Barrier: 354 ± 9 kJ/mol
Reaction energy: +47 ± 3 kJ/mol

Reactant: FC1SC2=C1CS2
Product: F/C=C1\CSC1=S
Barrier: 49 ± 2 kJ/mol
Reaction energy: -157 ± 2 kJ/mol

Reactant: FC1SC2=C1CS2
Product: C=C1C(=S)SC1F
Barrier: 80 ± 2 kJ/mol
Reaction energy: -156 ± 2 kJ/mol

Reactant: C/C=C(/F)C1=C(N)C1
Product: CC/C(F)=C1/CC1=N
Barrier: 155 ± 2 kJ/mol
Reaction energy: -9 ± 2 kJ/mol

Reactant: C/C=C(/F)C1=C(N)C1
Product: CC=C=C1CC1=N.F
Barrier: 203 ± 2 kJ/mol
Reaction energy: +103 ± 2 kJ/mol

Reactant: C/C=C(/F)C1=C(N)C1
Product: C=C/C(F)=C1/CC1N
Barrier: 204 ± 3 kJ/mol
Reaction energy: -21 ± 2 kJ/mol

Reactant: C/C=C(/F)C1=C(N)C1
Product: CC/C(F)=C1C=C\1N
Barrier: 254 ± 2 kJ/mol
Reaction energy: +33 ± 2 kJ/mol

Reactant: C/C=C(/F)C1=C(N)C1
Product: CC=C=C1C=C1N.F
Barrier: 278 ± 3 kJ/mol
Reaction energy: +136 ± 2 kJ/mol

Reactant: C/C=C(/F)C1=C(N)C1
Product: CC/C(F)=C1C=C/1N
Barrier: 347 ± 2 kJ/mol
Reaction energy: +31 ± 2 kJ/mol